Easiest reactions found, calculated (electronic energies, gas phase; products apart; from a machine-learned potential)

Start: C/C=C(\C)NSCl
1. C/C=C(\C)N=S.Cl; activation energy 1.79 ± 0.09 eV, reaction energy 1.28 ± 0.09 eV  (loss of hydrogen chloride)
2. CC/C(C)=N/SCl; activation energy 2.69 ± 0.02 eV, reaction energy -0.06 ± 0.02 eV  ([1,3] hydrogen shift)